Computed activation energies (gas phase, no zero-point energy; relative to separate molecules; closed-shell steps only; machine-learned potential)

C#C/C(=N\P)OC
→ C=C=C=NP.C=O: barrier 59.6 ± 0.5 kcal/mol  (loss of formaldehyde)
→ COC1=C=CPN1: barrier 62.2 ± 0.5 kcal/mol


CC(C)(N)C=C=O
→ CC(C)=CC(N)=O: barrier 39.0 ± 0.5 kcal/mol  ([1,3] shift of a group)
→ C#CO.CC(C)=N: barrier 44.6 ± 0.5 kcal/mol
→ CC(C)([NH3+])C#C[O-]: barrier 53.3 ± 0.5 kcal/mol  ([1,3] hydrogen shift)
→ CC(=O)/C=C(\C)N: barrier 59.8 ± 0.6 kcal/mol  ([1,3] shift of a group)
→ CC1(C)CC(=O)N1: barrier 65.0 ± 0.5 kcal/mol
→ CC1(C)C=C(O)N1: barrier 65.7 ± 0.5 kcal/mol
→ C=C(C)C=C=O.N: barrier 75.0 ± 0.5 kcal/mol  (loss of ammonia)


C=C1C(=O)NCCC1C
→ C=C1C(O)=NCCC1C: barrier 42.9 ± 0.6 kcal/mol  ([1,3] hydrogen shift)
→ CC1CCNC2=C1CO2: barrier 66.6 ± 0.6 kcal/mol  (ring closure (ring of 4))
→ CC1=C([O-])[NH+]=CCC1C: barrier 67.7 ± 0.7 kcal/mol  ([1,5] hydrogen shift)
→ C=CC(C)C(=C)C(=N)O: barrier 85.9 ± 0.7 kcal/mol
→ C=C(C=O)C(C)CC=N: barrier 89.6 ± 0.6 kcal/mol
→ C=CC(C)CCN=C=O: barrier 93.3 ± 2.1 kcal/mol
→ C[C@H]1CCN2C(=O)[C@]12C: barrier 99.8 ± 0.6 kcal/mol
→ C=C1[C-](O)[NH+]=CCC1C: barrier 105.1 ± 2.1 kcal/mol  ([1,4] hydrogen shift)


ClC1(Br)CC1.FC1=NCC1
→ F[C@]1([C@H]2C[C@]2(Cl)Br)CCN1: barrier 72.5 ± 0.8 kcal/mol  (addition)